Calculated reactions, lowest barriers found (gas phase, no zero-point energy; machine-learned potential, ±2 kJ/mol)

reaction, reaction energy, barrier (kJ/mol)
CBCOC/C=N/S>>CB1COCCN1S,-218,57
CBCOC/C=N/S>>CBCO/C=C/NS,23,273